Lowest calculated barriers found (gas phase, electronic energies; products apart; closed-shell steps only; from a machine-learned potential, ±2 kJ/mol)

**C=C=C(N)/C(C)=C(/O)CC**
  C=C1C(N)=C(C)[C@@H](O)[C@H]1C   barrier 305 kJ/mol   reaction energy -150 kJ/mol

* * *

**C[C@@H]1[SiH2]CC[C@H]1CN**
  C=C1CC[SiH2]C1C.N   barrier 303 kJ/mol   reaction energy 50 kJ/mol  (loss of ammonia)
  C[C@@H]1CC[Si@H](N)[C@H]1C   barrier 381 kJ/mol   reaction energy -108 kJ/mol
  C=N.CC1CCC[SiH2]1   barrier 431 kJ/mol   reaction energy 97 kJ/mol